Calculated barriers for different R in [R]NC(=S)NC=O ([1,3] hydrogen shift) (gas phase, no zero-point energy; lowest routes found; from a machine-learned potential, ±0.6 kcal/mol)

R = methylsulfonyl: CS(=O)(=O)NC(=S)NC=O → CS(=O)(=O)/N=C(/S)NC=O

| R | barrier relative to R = H (kcal/mol) | reaction energy (kcal/mol) |
|---|---|---|
| methoxycarbonyl | -15.0 | +9.1 |
| methylsulfonyl | -7.1 | +16.5 |
| 4-aminophenyl | -5.8 | +15.9 |
| formyl | -5.3 | +17.0 |
| chloromethyl | -3.2 | +18.9 |
| H | 0.0 | +17.8 |
(R = H: 48.8 kcal/mol)